Calculated reactions and barriers (electronic energies, gas phase; relative to the pair in contact; products in contact; closed-shell steps only; machine-learned potential, ±0.6 kcal/mol)

C=[N+]([O-])[O-:2].O=CC[SH:1]>>C=[N+]([O-])[OH:2].O=CC[S-:1]
broken S1–H3; formed H3–O2
ΔE -3.5 kcal/mol, barrier 1.3 kcal/mol

O=C[CH2:1][SH:2].[O-][N+]([O-])=[CH2:3]>>O=C[CH2:1][CH2:3][N+](=O)[O-].[SH-:2]
broken C1–S2; formed C1–C3
ΔE -6.8 kcal/mol, barrier 27.8 kcal/mol

C=[N+]([O-])[O-:3].O=C[CH2:1][SH:2]>>C=[N+]([O-])[O:3][CH2:1]C=O.[SH-:2]
broken C1–S2; formed C1–O3
ΔE +18.9 kcal/mol, barrier 32.3 kcal/mol

SC[CH:1]=[O:2].[O-][N+:4](=[CH2:3])[O-:5]>>O=[N:4][CH2:3][O:2][CH:1](CS)[O-:5]
broken N4–O5; formed C1–O5, O2–C3
ΔE -5.1 kcal/mol, barrier 33.8 kcal/mol

C=[N+]([O-])[O-:3].CN(C)COC(=O)[O:1][CH3:2]>>C=[N+]([O-])[O:3][CH3:2].CN(C)COC(=O)[O-:1]
broken O1–C2; formed C2–O3
ΔE -5.0 kcal/mol, barrier 61.4 kcal/mol